Substituent effects on [R]CC(=O)CCO (loss of formaldehyde), calculated (gas phase, no zero-point energy; products apart; closed-shell steps only; lowest routes found; machine-learned potential)

R = trifluoromethoxy: O=C(CCO)COC(F)(F)F → C=O.CC(=O)COC(F)(F)F

barrier, reaction energy (kcal/mol)
R = ethynyl, 94.3 ± 0.3, 20.2 ± 0.3
R = 4-aminophenyl, 94.0 ± 0.9, 20.9 ± 0.9
R = isopropenyl, 94.7 ± 0.4, 20.5 ± 0.4
R = cyanomethyl, 96.3 ± 0.7, 19.9 ± 0.6
R = silyl, 94.8 ± 0.5, 20.7 ± 0.5
R = dimethylphosphino, 94.3 ± 0.6, 18.0 ± 0.6
R = chloromethyl, 95.0 ± 0.6, 20.2 ± 0.6
R = formyl, 95.0 ± 0.3, 20.3 ± 0.3
R = trifluoromethoxy, 94.1 ± 0.8, 19.5 ± 0.8
R = chloro, 93.8 ± 0.5, 19.8 ± 0.5
R = phenyl, 95.9 ± 0.5, 20.8 ± 0.5
R = ethyl, 95.5 ± 0.4, 20.6 ± 0.3
R = trimethylsilyl, 96.9 ± 0.7, 21.1 ± 0.7
R = isopropyl, 95.0 ± 0.4, 20.7 ± 0.4
R = cyano, 94.8 ± 0.6, 19.7 ± 0.6
R = allyl, 94.7 ± 0.4, 20.4 ± 0.4
R = hydroxy, 94.3 ± 0.3, 19.8 ± 0.3
R = fluoro, 95.0 ± 0.6, 19.9 ± 0.5
R = amino, 94.5 ± 0.5, 20.4 ± 0.5
R = 2-hydroxyethyl, 93.1 ± 0.4, 19.1 ± 0.4
R = methyl, 94.6 ± 0.3, 20.6 ± 0.3
R = aminomethyl, 99.8 ± 0.6, 20.4 ± 0.6
R = dimethylamino, 95.2 ± 0.6, 20.6 ± 0.6
R = mercapto, 98.3 ± 0.6, 20.5 ± 0.5
R = carbamoyl, 95.7 ± 0.7, 20.5 ± 0.6
R = methylthio, 95.5 ± 0.6, 17.9 ± 0.6
R = dihydroxyboryl, 96.0 ± 0.7, 17.3 ± 0.6
R = 2-oxopropyl, 99.1 ± 0.5, 20.7 ± 0.4
R = propargyl, 94.6 ± 0.4, 20.4 ± 0.4
R = fluoromethyl, 96.6 ± 0.6, 20.2 ± 0.6
R = tert-butyl, 95.9 ± 0.4, 20.6 ± 0.4
R = bromo, 93.8 ± 0.5, 19.9 ± 0.5
R = H, 94.7 ± 0.3, 20.6 ± 0.2
R = methoxymethyl, 94.5 ± 0.4, 20.6 ± 0.4